Computed reactant, transition state and product (gas phase, electronic energies; machine-learned potential, ±0.6 kcal/mol)

C/C=C1/[C@@H](C)CC[C@@H]1N → CC[C@]12N[C@H]1CC[C@@H]2C

24
reactant, positions in Å
C -1.15 0.66 -2.57
C 0.02 0.12 -1.80
C 0.07 -0.06 -0.48
C 1.27 -0.59 0.28
C 2.44 0.40 0.23
C 0.75 -0.77 1.72
C -0.35 0.28 1.84
C -1.06 0.22 0.49
N -1.98 -0.92 0.48
H -1.51 -0.08 -3.29
H -1.98 0.92 -1.92
H -0.87 1.54 -3.14
H 0.90 -0.14 -2.38
H 1.60 -1.54 -0.14
H 3.31 0.00 0.77
H 2.17 1.35 0.68
H 2.74 0.59 -0.80
H 1.53 -0.66 2.46
H 0.31 -1.76 1.83
H 0.08 1.28 1.98
H -1.04 0.10 2.67
H -1.56 1.17 0.25
H -2.80 -0.71 1.05
H -2.31 -1.10 -0.46

24
transition state, 75.9 kcal/mol above the reactant
C -1.10 0.81 -2.52
C -0.37 -0.28 -1.75
C -0.00 -0.11 -0.40
C 1.19 -0.58 0.35
C 2.30 0.47 0.20
C 0.70 -0.69 1.80
C -0.44 0.33 1.91
C -1.10 0.29 0.53
N -1.71 -1.03 0.25
H -1.63 0.38 -3.37
H -1.82 1.32 -1.90
H -0.40 1.55 -2.92
H 0.30 -0.89 -2.35
H 1.56 -1.53 -0.04
H 3.18 0.17 0.76
H 1.97 1.44 0.58
H 2.58 0.60 -0.85
H 1.50 -0.50 2.52
H 0.32 -1.69 1.98
H -0.05 1.34 2.10
H -1.14 0.10 2.70
H -1.69 1.17 0.29
H -2.24 -1.36 1.07
H -1.33 -0.98 -1.16

24
product, +9.1 kcal/mol relative to the reactant
C -0.44 1.12 -2.26
C -0.53 -0.33 -1.80
C -0.45 -0.52 -0.30
C 0.89 -0.72 0.39
C 1.94 0.28 -0.08
C 0.58 -0.52 1.89
C -0.64 0.43 1.94
C -1.37 0.14 0.66
N -1.58 -1.27 0.30
H -0.55 1.18 -3.35
H -1.23 1.71 -1.82
H 0.51 1.58 -2.00
H 0.25 -0.93 -2.27
H 1.26 -1.73 0.21
H 2.88 0.11 0.44
H 1.63 1.30 0.12
H 2.13 0.19 -1.15
H 1.43 -0.12 2.43
H 0.33 -1.47 2.37
H -0.32 1.47 1.95
H -1.25 0.27 2.83
H -2.16 0.81 0.33
H -1.25 -1.87 1.05
H -1.49 -0.75 -2.12

Changing bonds at start, saddle and product (Å; atoms numbered as listed): N9-H24 1.01, 1.46, 2.48; C2-H24 2.95, 1.33, 1.09; C3-N9 2.42, 2.04, 1.48